Calculated reaction energies (gas phase, no zero-point energy; relative to separate molecules; machine-learned potential, ±0.04 eV)

C1=C(C2=NC2)N1.O=CC1NP1O
  O[C@@H]([C@H]1NP1O)[C@]1(C2=NC2)C=N1   ΔE -1.86 eV
  O=C[C@@H]1N([C@H]2[NH2+]/C2=C2\C[N-]2)P1O   ΔE -0.97 eV